Calculated reactions, lowest barriers found (gas phase, electronic energies; products apart; closed-shell steps only; from a machine-learned potential)

product, barrier, reaction energy (kJ/mol)

Reactions of CS(=O)C=C=CCl
C#CC(Cl)OSC	93 ± 2	+12 ± 2  ([2,3] sigmatropic shift)
C[S+](O)[C-]=C=CCl	181 ± 2	+119 ± 2  ([1,3] hydrogen shift)
C[S+](O)[CH-]C#CCl	205 ± 2	+106 ± 2  ([1,5] hydrogen shift)
C/C(C=S=O)=C/Cl	227 ± 2	-138 ± 2  ([1,3] shift of a group)
[CH2-][S+]1C=CC(Cl)O1	379 ± 2	-19 ± 2

* * *

Reactions of C[Si](C)(C)C=C=CBr
C#CC(Br)[Si](C)(C)C	220 ± 9	+9 ± 2  ([1,3] shift of a group)
C#CCBr.C=[Si](C)C	264 ± 2	+246 ± 2
C[Si](C)(C)C1C=C1Br	269 ± 9	+111 ± 2
C/C(C=[Si](C)C)=C\Br	313 ± 3	+59 ± 2  ([1,3] shift of a group)
C.C[Si](C)=C=C=CBr	370 ± 2	+206 ± 2  (loss of methane)
C#C[Si](C)(C)CCBr	459 ± 2	-14 ± 2

* * *

Reactions of C#CC=C=CBr
C=C=CC#CBr	285 ± 2	+15 ± 2  ([1,5] hydrogen shift)